Partners for Cl[SiH2]C1CO1: lowest calculated barriers found (gas phase, electronic energies; reactants and products apart; machine-learned potential, ±0.5 kcal/mol)

barrier and reaction energy in kcal/mol
methanol → CO[SiH2]C1CO1.Cl   14.6   0.3
phosphine → ClCC1O[PH3][SiH2]1   51.1   21.0
formonitrile oxide → C=NO[Si@H](Cl)[C@@H]1CO1   18.1   -61.3
nitric acid → O=[NH+][O-].O[Si@H](Cl)[C@@H]1CO1   38.7   -61.5
trimethylphosphine → CP(C)Cl.C[SiH2]C1CO1   51.0   10.6
hydrogen bromide → Br[SiH2]C1CO1.Cl   32.9   0.9